Calculated reactions, lowest barriers found (gas phase, electronic energies; products apart; ±3 kJ/mol)

product, barrier, reaction energy (kJ/mol)

Start: COC(=O)C(C)(C)CN
C=N.COC(O)=C(C)C	226	216
CNCC(C)(C)C(=O)O	329	-20
C=O.CC(C)([C]O)CN	448	360
CCC(C)(N)C(=O)OC	491	-2
COC(C)(C)C(=O)CN	518	86